Computed reactions and their energies (electronic energies, gas phase; products apart; closed-shell steps only; from a machine-learned potential, ±0.6 kcal/mol)

CON(CP)C(=N)CF

| product | reaction energy (kcal/mol) |
|---|---|
| C=P.CO/N=C(\N)CF | +8.8 |
| C=O.N/C(CF)=N/CP | -20.2 |
| C=O.N/C(CF)=N\CP | -22.8 |
| C=NC(=N)CF.COP | -20.6 |
| CO.N=C(CF)/N=C/P | -16.3 |
| CO.N=C(CF)/N=C\P | -16.8 |
| CON(CP)/C(N)=C\F | +14.8 |
| CONCP.N#CCF | +16.7 |